Computed barriers and reaction energies (gas phase, electronic energies; products apart; closed-shell steps only; from a machine-learned potential)

CC(C)(C)COC(=O)O[CH2:1][C:2](=O)[NH2:3]>>CC(C)(C)COC(=O)O[CH3:1].O=[C:2]=[NH:3]
broken C1–C2, N3–H4; formed C1–H4
Ea = 85.4 ± 0.9 kcal/mol   ΔE = 16.6 ± 0.9 kcal/mol

C[C:1](COC(=O)OCC(N)=O)([CH3:2])[CH3:3]>>C[C:1](COC(=O)OCC(N)=O)=[CH2:3].[CH4:2]
broken C1–C2, C3–H4; formed C2–H4
Ea = 94.7 ± 2.2 kcal/mol   ΔE = 22.8 ± 0.9 kcal/mol

C[C:4](C)(C)[CH2:3][O:2][C:1](=O)OCC(N)=O>>C[C:4](C)(C)[C:1](=O)OCC(N)=O.[O:2]=[CH2:3]
broken C1–O2, C3–C4; formed C1–C4
Ea = 115.6 ± 0.9 kcal/mol   ΔE = 25.2 ± 0.9 kcal/mol